Calculated reactions, lowest barriers found (gas phase, no zero-point energy; reactants and products apart; closed-shell steps only)

{"reactant": "CP(C)C.O=CC1CN1", "reactions_kj_mol": [{"product": "CP(C)C[C@@H](O)[C@H]1CN1", "reaction_energy": -52, "barrier": 327, "error": 3, "type": "addition"}, {"product": "C[C@@H](OP(C)C)[C@H]1CN1", "reaction_energy": -92, "barrier": 362, "error": 3}]}

{"reactant": "CC1([SiH2]O)CCOC1", "reactions_kj_mol": [{"product": "CC1(CO)CCO[SiH2]1", "reaction_energy": 24, "barrier": 305, "error": 2}, {"product": "CC1CCOC1.O=[SiH2]", "reaction_energy": 188, "barrier": 311, "error": 2}, {"product": "CC1(CO[SiH2]O)CC1", "reaction_energy": -60, "barrier": 333, "error": 3}, {"product": "C=CC(C)(CO)[SiH2]O", "reaction_energy": 36, "barrier": 363, "error": 2}]}

{"reactant": "CC/C=C(\\F)C(O)Cl", "reactions_kj_mol": [{"product": "CC/C=C(\\F)C=O.Cl", "reaction_energy": 35, "barrier": 132, "error": 2, "type": "loss of hydrogen chloride"}, {"product": "CCC(Cl)/C(F)=C/O", "reaction_energy": 1, "barrier": 164, "error": 2, "type": "[1,3] shift of a group"}, {"product": "CCC=C=C(O)Cl.F", "reaction_energy": 124, "barrier": 342, "error": 2, "type": "loss of hydrogen fluoride"}, {"product": "C/C=C/C(F)=C/Cl.O", "reaction_energy": 50, "barrier": 371, "error": 2, "type": "loss of water"}, {"product": "C/C=C/C(F)=C\\Cl.O", "reaction_energy": 51, "barrier": 379, "error": 2, "type": "loss of water"}]}

{"reactant": "C[Si](C)(C)C1CN1.N", "reactions_kj_mol": [{"product": "C.C[Si](C)(N)C1CN1", "reaction_energy": -63, "barrier": 225, "error": 2}]}

{"reactant": "N#CCC1CN1", "reactions_kj_mol": [{"product": "[CH2-]/[NH+]=C/CC#N", "reaction_energy": 98, "barrier": 202, "error": 2, "type": "ring opening"}, {"product": "C=[NH+][CH-]CC#N", "reaction_energy": 87, "barrier": 215, "error": 2, "type": "ring opening"}, {"product": "N#C/C=C\\CN", "reaction_energy": -46, "barrier": 239, "error": 2}, {"product": "N#C/C=C/CN", "reaction_energy": -47, "barrier": 240, "error": 2}, {"product": "CC(=N)CC#N", "reaction_energy": -84, "barrier": 264, "error": 9}, {"product": "N#CCCC=N", "reaction_energy": -73, "barrier": 267, "error": 9}, {"product": "C1=NC1.C=C=N", "reaction_energy": 245, "barrier": 278, "error": 2}, {"product": "C/N=C/CC#N", "reaction_energy": -44, "barrier": 279, "error": 2}, {"product": "C=NCCC#N", "reaction_energy": -37, "barrier": 299, "error": 2}, {"product": "[C]1CC2CN2N1", "reaction_energy": 226, "barrier": 344, "error": 2}, {"product": "N=C1CC2CN12", "reaction_energy": 87, "barrier": 383, "error": 2}, {"product": "N=C=CC1CN1", "reaction_energy": 111, "barrier": 384, "error": 2}, {"product": "[C]1C[C@@H]2N[C@@H]2N1", "reaction_energy": 166, "barrier": 401, "error": 2}, {"product": "[C-]#[N+]C1CCN1", "reaction_energy": 82, "barrier": 439, "error": 2}, {"product": "N=C1C[C@@H]2N[C@H]12", "reaction_energy": 97, "barrier": 447, "error": 2}, {"product": "C1=NC1.CC#N", "reaction_energy": 129, "barrier": 450, "error": 2}]}

{"reactant": "CNC.NCC1CN1", "reactions_kj_mol": [{"product": "CN(C)CC(N)CN", "reaction_energy": -133, "barrier": 236, "error": 2}, {"product": "CN(C)CC1CN1.N", "reaction_energy": -22, "barrier": 364, "error": 2}, {"product": "CNCC(CN)CN", "reaction_energy": -139, "barrier": 377, "error": 9}]}

{"reactant": "CCC(F)(CC)/C(Cl)=N\\O", "reactions_kj_mol": [{"product": "CCC(CC)=C(Cl)N=O.F", "reaction_energy": 90, "barrier": 187, "error": 3, "type": "loss of hydrogen fluoride"}, {"product": "CCC(F)(CC)/C(Cl)=[NH+]\\[O-]", "reaction_energy": 41, "barrier": 252, "error": 3, "type": "[1,2] hydrogen shift"}, {"product": "C/C=C(CC)/C(Cl)=N\\O.F", "reaction_energy": 50, "barrier": 279, "error": 3, "type": "loss of hydrogen fluoride"}, {"product": "C=C.CC/C(F)=C(/Cl)NO", "reaction_energy": 172, "barrier": 293, "error": 3, "type": "loss of ethylene"}, {"product": "CCC(F)(CC)C(Cl)N=O", "reaction_energy": 58, "barrier": 316, "error": 3, "type": "[1,3] hydrogen shift"}, {"product": "CC.CC/C(F)=C(/Cl)N=O", "reaction_energy": 142, "barrier": 344, "error": 3, "type": "loss of ethane"}, {"product": "CC.CC/C(F)=C(\\Cl)N=O", "reaction_energy": 154, "barrier": 355, "error": 3, "type": "loss of ethane"}, {"product": "CCC(O)(F)CC.N#CCl", "reaction_energy": -89, "barrier": 370, "error": 3}]}

{"reactant": "C=C(F)C1=NCOC(OO)S1", "reactions_kj_mol": [{"product": "C=NC(=S)C(=C)F.O=COO", "reaction_energy": 51, "barrier": 119, "error": 3, "type": "retro-[4+2] cycloaddition"}, {"product": "C/C(F)=C1\\N=COC(OO)S1", "reaction_energy": -29, "barrier": 334, "error": 3, "type": "[1,5] hydrogen shift"}]}